Isomers, calculated energies in kJ/mol (gas phase, no zero-point energy; best shapes found; machine-learned potential, ±2 kJ/mol)

[CH2-][S+]1OC(=O)C1Cc1ccc(F)cc1  0
CS(=O)/C(C=O)=C\c1ccc(F)cc1  5
CS(=O)C(=C=O)Cc1ccc(F)cc1  5
C[S+](O)C1=C([O-])C1c1ccc(F)cc1  186

C=Nc1onnc1F  0
FC1=NNOC12C=N2  176
C=[N+]=C=C(F)/N=N/[O-]  238

O=C(F)N1C=CC1  0
O=C1C=CN1CF  52
O=C1C=CCN1F  114
O=C1[C@@H]2[C@@H](F)CN12  153
Oc1cccn1F  166
O=C=CC/C=N/F  181
OC1=C=CCN1F  368

C/C=C1\C(C)CCN1C  0
C=NCCC(C)/C=C\C  70
CC#CN(C)CCCC  153
C/C=C1\[C-](C)CC[NH+]1C  240